Computed reactions, easiest found (gas phase, electronic energies; products apart; closed-shell steps only)

# CN/C(=N/O)C(F)F
1. C/N=C(/NO)C(F)F; barrier 52 ± 1 kcal/mol, ΔE = +9 ± 1 kcal/mol
2. CN/C(=C\F)N=O.F; barrier 54 ± 1 kcal/mol, ΔE = +32 ± 1 kcal/mol
3. CN/C(=C/F)N=O.F; barrier 61 ± 1 kcal/mol, ΔE = +37 ± 1 kcal/mol
4. CN(O)C(=N)C(F)F; barrier 78 ± 1 kcal/mol, ΔE = +4 ± 1 kcal/mol
5. CNC(N=O)C(F)F; barrier 81 ± 1 kcal/mol, ΔE = +21 ± 1 kcal/mol
6. CN=C=NO.FCF; barrier 112 ± 1 kcal/mol, ΔE = +35 ± 1 kcal/mol
# NC(N)=C(N)C(O)=C=O
1. N=C(N)/C(N)=C(/O)C=O; barrier 23 ± 1 kcal/mol, ΔE = -29 ± 1 kcal/mol
# CC(=S)C#CN1SCC1O
1. CC(=S)C=C=NSCC=O; barrier 26 ± 1 kcal/mol, ΔE = -25 ± 1 kcal/mol
2. CC1=C=C=NC(O)CSS1; barrier 38 ± 1 kcal/mol, ΔE = -28 ± 1 kcal/mol
3. CC(=S)C#CNSCC=O; barrier 43 ± 2 kcal/mol, ΔE = -10 ± 1 kcal/mol
4. CC1=C=C=NSCC(O)S1; barrier 54 ± 2 kcal/mol, ΔE = -13 ± 1 kcal/mol
# C[C@@H](N)[C@H](C)[C@@](C)(O)N=C=O
1. CC(=O)[C@@H](C)[C@@H](C)N.N#CO; barrier 43 ± 1 kcal/mol, ΔE = +35 ± 1 kcal/mol
2. CC(=O)[C@@H](C)[C@@H](C)N.N=C=O; barrier 48 ± 1 kcal/mol, ΔE = +10 ± 1 kcal/mol
3. C=C(O)[C@@H](C)[C@@H](C)N.N#CO; barrier 48 ± 1 kcal/mol, ΔE = +44 ± 1 kcal/mol
4. C/C(O)=C(/C)C(C)N.N#CO; barrier 52 ± 1 kcal/mol, ΔE = +47 ± 1 kcal/mol
5. C=C(N=C=O)[C@@H](C)[C@@H](C)N.O; barrier 78 ± 1 kcal/mol, ΔE = +19 ± 1 kcal/mol
6. C/C(N=C=O)=C(\C)C(C)N.O; barrier 79 ± 1 kcal/mol, ΔE = +17 ± 1 kcal/mol
7. CC=N.CCC(C)(O)N=C=O; barrier 107 ± 1 kcal/mol, ΔE = +21 ± 1 kcal/mol
# O=C(Br)C#CC#CP
1. O=C1C(Br)=C1C#CP; barrier 32 ± 1 kcal/mol, ΔE = +15 ± 1 kcal/mol
2. PC1=C=C=C=C(Br)O1; barrier 71 ± 1 kcal/mol, ΔE = +65 ± 1 kcal/mol
# C=C(CO)P(C)NOC
1. C=C(CO)P(C)(=N)OC; barrier 41 ± 2 kcal/mol, ΔE = -60 ± 1 kcal/mol
2. CONP(C)C1(C)CO1; barrier 73 ± 1 kcal/mol, ΔE = +9 ± 1 kcal/mol
3. C=CP(C)NOC.C=O; barrier 93 ± 1 kcal/mol, ΔE = +22 ± 1 kcal/mol